Calculated reactions, lowest barriers found (electronic energies, gas phase; relative to separate molecules)

# CS.ClC/C=C/c1ccccc1
1. CSC(/C=C1/C=CC=CC1)CCl; ΔE = 8 ± 1 kcal/mol, barrier 42 ± 1 kcal/mol
2. CSC(CCl)Cc1ccccc1; ΔE = -22 ± 1 kcal/mol, barrier 47 ± 1 kcal/mol
3. CSC(/C=C1\C=CC=CC1)CCl; ΔE = 10 ± 1 kcal/mol, barrier 60 ± 2 kcal/mol